[3,3] sigmatropic shift, calculated barrier and reaction energy (gas phase, no zero-point energy; closed-shell steps only; from a machine-learned potential, ±0.7 kcal/mol)

(barrier, reaction energy; kcal/mol)
C#CCCC(=O)OC(C)CN>>C=C=COC(=C)OC(C)CN  65.4  40.9
C=C[C@@H]1NC[C@@H]1C#CC>>CC1=C=CCN/C=C/C1  31.1  -0.2
C=C=C1CCOC1=C=CO>>OC1C#COCCC#CC1  37.7  19.5
C=C1OC(=O)[SiH2]C2C=C12>>C=C=C1[C@H]2OC(=O)[SiH2][C@@H]12  52.4  -6.2
C#CCC(C)(N)C=C>>C=C=CC/C=C(/C)N  36.6  -5.5
C#COC(C)C#CCNC>>CC=C=C(C=C=O)CNC  19.3  -45.7
NC(=C=O)C/C=C\CF>>C=CC(CF)OC#CN  54.3  36.9
C=NCO/C=C(\CO)ON>>C=NCC(C=O)(CO)ON  33.4  -20.8
C#CO/C(=C\C)C(=S)OC>>CC=C=C(OC)SC=C=O  33.1  -11.5
C=C(C)SC(C)=C=C=C=N>>CC#CC(=C=N)CC(C)=S  24.1  -10.0